Calculated reaction energies (electronic energies, gas phase; reactants and products apart)

{"reactant": "NC#CON.NC(F)C=C=O", "reactions_kj_mol": [{"product": "F.N=C=C(ON)C(=O)/C=C/N", "reaction_energy": -160, "error": 3}]}


{"reactant": "CN(CCN)SBr", "reactions_kj_mol": [{"product": "Br.C/[N+]([S-])=C/CN", "reaction_energy": 101, "error": 2, "type": "loss of hydrogen bromide"}, {"product": "Br.C=[N+]([S-])CCN", "reaction_energy": 119, "error": 2, "type": "loss of hydrogen bromide"}, {"product": "C=N.CN(C)SBr", "reaction_energy": 95, "error": 2}, {"product": "C[NH+](C[CH-]N)SBr", "reaction_energy": 237, "error": 9, "type": "[1,3] hydrogen shift"}]}


{"reactant": "C[Si@]1(N)CC[C@](N)(O)[C@H](F)C1", "reactions_kj_mol": [{"product": "C[Si@]1(N)CCC(=O)[C@H](F)C1.N", "reaction_energy": 52, "error": 3, "type": "loss of ammonia"}, {"product": "C[Si@]1(N)CCC(=N)[C@H](F)C1.O", "reaction_energy": 68, "error": 3, "type": "loss of water"}]}


{"reactant": "C=C(O)NCN.O=C(F)N1ON1Cl", "reactions_kj_mol": [{"product": "NC/N=C(/O)CC(O)(F)N1ON1Cl", "reaction_energy": -97, "error": 4, "type": "addition"}, {"product": "C=C(O)N(CN)C(O)(F)N1ON1Cl", "reaction_energy": -52, "error": 4, "type": "addition"}]}


{"reactant": "CPOC(O)F.C[C@H]1C2=C(F)[C@H]21", "reactions_kj_mol": [{"product": "C[C@@H]1C=C(F)[C@@H]1P(C)O[C@@H](O)F", "reaction_energy": -338, "error": 4}]}


{"reactant": "O=C(F)C(=S)OC1CC1", "reactions_kj_mol": [{"product": "O=C1SC1(F)OC1CC1", "reaction_energy": 96, "error": 3}, {"product": "O=CCCC(=S)C(=O)F", "reaction_energy": -77, "error": 3}, {"product": "F.O=C1C(=S)O[C@H]2C[C@@H]12", "reaction_energy": 22, "error": 3, "type": "loss of hydrogen fluoride"}, {"product": "O=C1CCC(F)OC1=S", "reaction_energy": -76, "error": 3}, {"product": "F[C@]12CC[C@H](OC1=S)O2", "reaction_energy": -74, "error": 3}, {"product": "C=C(C)OC(=S)C(=O)F", "reaction_energy": -38, "error": 3}, {"product": "C/C=C/OC(=S)C(=O)F", "reaction_energy": -35, "error": 3}, {"product": "O[C@]1(F)C(=S)O[C@@H]2C[C@@H]21", "reaction_energy": -25, "error": 3}]}


{"reactant": "CSCC(C)C1=C=NCNO1", "reactions_kj_mol": [{"product": "C=N.CSCC(C)C(=O)C#N", "reaction_energy": -250, "error": 3, "type": "retro-[4+2] cycloaddition"}]}


{"reactant": "CC[C@H](C)[C@@]1(C)CN1C#N", "reactions_kj_mol": [{"product": "C=C(CN=C=N)C(C)CC", "reaction_energy": -8, "error": 3}, {"product": "CC/C(C)=C(\\C)CN=C=N", "reaction_energy": -19, "error": 3}, {"product": "C=C(CNC#N)C(C)CC", "reaction_energy": -28, "error": 3}, {"product": "CC[C@H](C)[C@@]1(C)CN=C=N1", "reaction_energy": 182, "error": 3, "type": "[1,3] shift of a group"}, {"product": "CC[C@H](C)[C@@]1(C)[C@@H]2C(=N)N21", "reaction_energy": 126, "error": 3}, {"product": "C[C@H]1N[C]N2C[C@]2(C)[C@H]1C", "reaction_energy": 117, "error": 3}]}